Computed reactions and their energies (gas phase, electronic energies; reactants and products apart; closed-shell steps only; ±0.8 kcal/mol)

From BrC1=NOCN1.CC1C(F)=C1Cl

| product | reaction energy (kcal/mol) | kind |
|---|---|---|
| C[C@@H]1[C@H](Cl)[C@@]1(F)N1OCN=C1Br | -51.8 | addition |
| C[C@@H]1[C@H](F)[C@@]1(Cl)N1OCN=C1Br | -49.9 | addition |

* * *

From CCC1(OC)CNO1

| product | reaction energy (kcal/mol) | kind |
|---|---|---|
| C=N.CCC(=O)OC | -45.0 | retro-[2+2] cycloaddition |

* * *

From C=C(F)C1=C(CC)C(O)ON1

| product | reaction energy (kcal/mol) | kind |
|---|---|---|
| C/C=C1/C(=C(\C)F)NOC1O | 2.3 | [1,5] hydrogen shift |
| C=C(F)C(=N)C(CC)C(=O)O | -53.3 |  |
| C=C(F)c1nocc1CC.O | -12.1 | loss of water |
| C=C(F)/C(=[NH+]/[O-])C(C=O)CC | 4.2 |  |
| C=C1/C(=C(/F)CC)NOC1O | 4.8 | [1,5] shift of a group |

* * *

From BC(C)(N)N=C.C=C(Br)N=C=N

| product | reaction energy (kcal/mol) | kind |
|---|---|---|
| C=NC(C)(N)BC/C(Br)=N\C=N | -31.9 | addition |